Computed activation energies (electronic energies, gas phase; relative to separate molecules; closed-shell steps only; from a machine-learned potential)

BCOC(CCN)OC
* [BH3-]CO/C(CCN)=[O+]\C, barrier 1.16 ± 0.03 eV  ([1,4] hydrogen shift)
* BCO.CO/C=C/CN, barrier 2.97 ± 0.03 eV
* BCOC(C=C)OC.N, barrier 3.03 ± 0.03 eV  (loss of ammonia)
* BCOC(=O)CCN.C, barrier 3.81 ± 0.09 eV  (loss of methane)
* BCOC(C)OC.C=N, barrier 4.56 ± 0.03 eV

---

CSN(C)C1(C)[BH2-][NH2+]1
* CS[NH+](C)C1(C)[BH2-]N1, barrier 1.78 ± 0.03 eV  ([1,3] hydrogen shift)
* C=S.CNC1(C)[BH2-][NH2+]1, barrier 2.19 ± 0.02 eV

---

C=C[C@@H]1C(=O)N[C@H]1C=O
* O=CC1CC=CC(=O)N1, barrier 1.99 ± 0.03 eV  ([1,3] shift of a group)
* C=C/C=C/C=O.N=C=O, barrier 2.16 ± 0.03 eV  (retro-[2+2] cycloaddition)
* O=C1N[C@@H]2C1=CC[C@@H]2O, barrier 2.89 ± 0.09 eV
* O=C1NC2COCC=C12, barrier 3.10 ± 0.03 eV
* C=C=CC(=O)N/C=C/O, barrier 3.14 ± 0.03 eV
* C/C=C\C(C=O)N=C=O, barrier 3.16 ± 0.03 eV
* C/C=C/C(=O)NC=C=O, barrier 3.22 ± 0.03 eV
* C=CC(=C=O)C(N)C=O, barrier 3.32 ± 0.03 eV

---

C=Nc1conc1C
* CC1=NOC2CN=C12, barrier 2.35 ± 0.02 eV  (ring closure (ring of 4))
* c1onc2c1NCC2, barrier 4.44 ± 0.02 eV

---

C[C@@H]1C(S)=N[C@H]1F
* C/C=C(S)/N=C/F, barrier 1.28 ± 0.02 eV  (ring opening)
* C[C@@H]1C(=S)N[C@H]1F, barrier 1.56 ± 0.02 eV  ([1,3] hydrogen shift)
* C[C@H]1C=N[C@@]1(F)S, barrier 2.71 ± 0.02 eV  ([1,3] shift of a group)
* CCC(F)N=C=S, barrier 2.91 ± 0.02 eV
* CC1=C(S)N=C1.F, barrier 3.16 ± 0.02 eV  (loss of hydrogen fluoride)

---

CN(C)[C@@H]1C(=O)N[C@H]1CO
* CN(C)/C=C/CO.N=C=O, barrier 2.30 ± 0.03 eV  (retro-[2+2] cycloaddition)
* CN(C)[C@H]1[C@@H]2CO[C@@]1(O)N2, barrier 2.75 ± 0.03 eV
* CN(C)[C@@H]1OC[C@@H]1NC=O, barrier 2.79 ± 0.03 eV
* CN(C)C(=C=O)C(N)CO, barrier 3.43 ± 0.03 eV

---

O=C[C@@H]1NC(=O)[C@H]1c1ccc(Cl)cc1
* N=C=O.O=C/C=C/c1ccc(Cl)cc1, barrier 2.23 ± 0.04 eV  (retro-[2+2] cycloaddition)
* O=C[C@@H]1N=C(O)[C@H]1c1ccc(Cl)cc1, barrier 2.78 ± 0.04 eV  ([1,3] hydrogen shift)
* O=C=NC(C=O)/C=C1/C=CC(Cl)=CC1, barrier 3.47 ± 0.04 eV

---

C#CN1[C@@H](N)COC[C@@H]1F
* C=C=NC(F)COCC=N, barrier 1.54 ± 0.03 eV

---

C#C[C@@H]1NC(=O)[C@H]1NC(C)=O
* C#C/C=[NH+]/C([O-])=C/NC(C)=O, barrier 1.49 ± 0.03 eV  (ring opening)
* C#C[C@@H]1NC(=O)[C@H]1/N=C(\C)O, barrier 2.08 ± 0.03 eV  ([1,3] hydrogen shift)
* C#CC([CH-]/[NH+]=C(/C)O)N=C=O, barrier 2.54 ± 0.03 eV
* C=C1[C@H]2[C@H](NC(C)=O)C(=O)N12, barrier 3.36 ± 0.03 eV
* C#CC(CNC(C)=O)N=C=O, barrier 4.12 ± 0.03 eV

---

CC(C)[C@@H]1C(=O)N[C@@H]1C=O
* CC(C)/C=C\C=O.N=C=O, barrier 2.48 ± 0.03 eV  (retro-[2+2] cycloaddition)
* CC(C)[C@@H]1C(O)=N[C@@H]1C=O, barrier 2.77 ± 0.03 eV  ([1,3] hydrogen shift)
* CC(C)C(=C=O)C(N)C=O, barrier 3.44 ± 0.03 eV
* CC(C)C1C=NC1=O.[C-]#[O+].[H][H], barrier 3.61 ± 0.03 eV

---

O=C1N[C@@H]([C@@H]2CO2)[C@@H]1c1cccs1
* O=CC[C@@H]1NC(=O)[C@H]1c1cccs1, barrier 2.59 ± 0.10 eV
* N=CC1CO1.O=C=Cc1cccs1, barrier 2.60 ± 0.04 eV  (retro-[2+2] cycloaddition)
* N[C@H](C(=C=O)c1cccs1)[C@@H]1CO1, barrier 3.41 ± 0.04 eV
* OC1=C(c2cccs2)[C@H]([C@@H]2CO2)N1, barrier 3.81 ± 0.04 eV  ([1,3] hydrogen shift)

---

C=C(C)NN1C=NN1.NC1(S)C=CC1
* C/C(C[C@H]1C[C@@](N)(S)C1)=N/N1C=NN1, barrier 1.55 ± 0.04 eV  (addition)